Computed reactions, easiest found (gas phase, no zero-point energy; relative to separate molecules; machine-learned potential)

Start: C#N.N#CCN=C=O

| product | barrier (eV) | reaction energy (eV) |
|---|---|---|
| N=CN=C=CN=C=O | 1.91 ± 0.02 | 0.77 ± 0.02 |
| N#C/C=N/C(=O)C=N | 1.96 ± 0.02 | 0.32 ± 0.02 |
| C=NC(=O)/N=C\C#N | 2.40 ± 0.03 | 0.34 ± 0.02 |
| [C-]#[N+]C(=N)CN=C=O | 2.58 ± 0.03 | 0.28 ± 0.02 |
| C=NN=C=CN=C=O | 2.63 ± 0.02 | 1.77 ± 0.02 |
| N#C/N=C1/CN=C1O | 3.95 ± 0.09 | 0.86 ± 0.02 |